Computed reactions, easiest found (electronic energies, gas phase; reactants and products apart)

N.N#C/C=C\c1ccc(C#N)cc1
- N#Cc1ccc(CC(N)C#N)cc1: Ea = 54.5 ± 0.9 kcal/mol, energy change -13.0 ± 0.9 kcal/mol

N.N#C/C=C/c1ccncc1
- N#CCC(N)c1ccncc1: Ea = 44.7 ± 0.8 kcal/mol, energy change -14.3 ± 0.8 kcal/mol
- N=C=CC(N)c1ccncc1: Ea = 50.4 ± 0.8 kcal/mol, energy change 13.3 ± 0.8 kcal/mol
- N#CC(N)Cc1ccncc1: Ea = 53.4 ± 0.8 kcal/mol, energy change -12.8 ± 0.8 kcal/mol
- N#C/C=C/C1(N)C=CN=CC1: Ea = 68.0 ± 0.8 kcal/mol, energy change 19.4 ± 0.8 kcal/mol

CP(C)/C=C/C#N.N
- CP(C)C(N)CC#N: Ea = 43.5 ± 0.6 kcal/mol, energy change -13.0 ± 0.6 kcal/mol

COC(=O)/C=C\C#N.N
- CO/C(O)=C/C(N)C#N: Ea = 24.2 ± 0.6 kcal/mol, energy change 6.0 ± 0.6 kcal/mol
- COC(=O)CC(N)C#N: Ea = 42.5 ± 0.6 kcal/mol, energy change -16.6 ± 0.6 kcal/mol
- COC(=O)/C=C\C(=N)N: Ea = 57.8 ± 0.6 kcal/mol, energy change -12.0 ± 0.6 kcal/mol

C#C/C=C\C#N.N
- C=C=CC(N)C#N: Ea = 47.0 ± 0.5 kcal/mol, energy change -11.5 ± 0.5 kcal/mol
- C#CCC(N)C#N: Ea = 52.6 ± 0.5 kcal/mol, energy change -12.9 ± 0.5 kcal/mol

N.N#C/C=C\S
- N#CCC(N)S: Ea = 44.8 ± 0.4 kcal/mol, energy change -14.5 ± 0.4 kcal/mol
- N=C(N)/C=C\S: Ea = 59.2 ± 0.4 kcal/mol, energy change -7.4 ± 0.4 kcal/mol

N.N#C/C=C\F
- N#C[CH-]C([NH3+])F: Ea = 24.0 ± 0.4 kcal/mol, energy change 22.8 ± 0.4 kcal/mol
- N.N=C=C=CF: Ea = 49.0 ± 0.5 kcal/mol, energy change 37.3 ± 0.4 kcal/mol

N.N#C/C=C/c1ccc(C#N)cc1
- N#CCC(N)c1ccc(C#N)cc1: Ea = 45.0 ± 0.9 kcal/mol, energy change -14.2 ± 0.9 kcal/mol
- N#Cc1ccc(/C=C/C(=N)N)cc1: Ea = 55.5 ± 0.9 kcal/mol, energy change -9.9 ± 0.9 kcal/mol